Loss of hydrogen, calculated (gas phase, electronic energies; products apart; closed-shell steps only; from a machine-learned potential, ±2 kJ/mol)

(reaction energy; kJ/mol)
BC1OCC(Cl)=C1Cl | Bc1occ(Cl)c1Cl.[H][H] | 22
[BH3-]/[NH+]=C/CN(C)C | B/N=C\CN(C)C.[H][H] | 52
CC1(C)C[BH2-][PH](=[OH+])C1 | CC1(C)CBP(O)C1.[H][H] | 127
CN(C)[SiH](C)CN | CN(C)[Si]1(C)CN1.[H][H] | 126
COBOCCF | COB1OCC1F.[H][H] | 142
C=C(N)[SiH2]Br | C=C1N[SiH]1Br.[H][H] | 178